Calculated reaction energies (electronic energies, gas phase; products apart; ±3 kJ/mol)

F[C@]1(Cl)S[C@H]2CO[C@@H]1S2
* FC1(Cl)S[S+]2[CH-]COC21, reaction energy +143 kJ/mol
* FC(=S)C(Cl)OCC=S, reaction energy +109 kJ/mol
* F[C@H]1S[C@@H]2CO[C@@]1(Cl)S2, reaction energy 0 kJ/mol
* ClC1=C2OCC(S1)S2.F, reaction energy +293 kJ/mol
* F[C@]1(Cl)S[C@@H]2CS[C@H]1O2, reaction energy -12 kJ/mol
* [O-]/C=C\SC(F)(Cl)C=[SH+], reaction energy +206 kJ/mol

---

CC[C@]1(O)NCN[C@H]1S
* CC[C@]1(O)NC[NH2+][C@H]1[S-], reaction energy +48 kJ/mol
* CCC(=O)C(S)NCN, reaction energy +10 kJ/mol
* CCC1=NCNC1S.O, reaction energy +32 kJ/mol
* C=N[C@@](O)(CC)[C@@H](N)S, reaction energy +44 kJ/mol
* CCC(=O)NCNCS, reaction energy -40 kJ/mol